Partners for O=CCN=C=S: lowest computed barriers found (gas phase, electronic energies; relative to separate molecules; products in contact; closed-shell steps only; machine-learned potential, ±3 kJ/mol)

ammonia: NC(O)CN=C=S, barrier 110 kJ/mol, ΔE -60 kJ/mol
cyclopentadiene: S=C=NC[C@@H]1O[C@H]2C=C[C@@H]1C2, barrier 77 kJ/mol, ΔE -57 kJ/mol
isoprene: C=CC(C)(C)O/C=C\N=C=S, barrier 130 kJ/mol, ΔE -43 kJ/mol
hydrazine: NNC(O)CN=C=S, barrier 98 kJ/mol, ΔE -82 kJ/mol
1,3-butadiene: C=CCCC(=O)CN=C=S, barrier 193 kJ/mol, ΔE -112 kJ/mol
silane: [SiH3]OCCN=C=S, barrier 141 kJ/mol, ΔE -186 kJ/mol
hydroxylamine: ONC(O)CN=C=S, barrier 102 kJ/mol, ΔE -80 kJ/mol
methyl vinyl ether: COC(C)C(=S)/N=C\C=O, barrier 149 kJ/mol, ΔE -29 kJ/mol
nitrone: CN1CS/C(=N/CC=O)O1, barrier 40 kJ/mol, ΔE -86 kJ/mol
methanethiol: CSC(O)CN=C=S, barrier 134 kJ/mol, ΔE -71 kJ/mol
imidazole: O=CCN1C(=S)[C@@H]2N=C[C@H]1N2, barrier 149 kJ/mol, ΔE 54 kJ/mol
pyrrole: C1=CC[NH+]=C1.[O-]/C=C\N=C=S, barrier 133 kJ/mol, ΔE 121 kJ/mol
1-methoxybutadiene: C=C=CC(OC)/C(S)=N\CC=O, barrier 245 kJ/mol, ΔE 64 kJ/mol
dimethylborane: CB(C)OCCN=C=S, barrier 17 kJ/mol, ΔE -243 kJ/mol
N,N-dimethylvinylamine: C[N+](C)=CC/C([S-])=N\CC=O, barrier 85 kJ/mol, ΔE 69 kJ/mol
formonitrile oxide: S=C=NCC1OC=NO1, barrier 47 kJ/mol, ΔE -156 kJ/mol